Lowest calculated barriers found (gas phase, electronic energies; reactants and products apart; closed-shell steps only)

Start: C/N=C(/NCl)N1CO1
→ CN/C(=N\C=O)NCl: ΔE = -75 ± 1 kcal/mol, barrier 35 ± 2 kcal/mol
→ C/N=C(/NCl)NC=O: ΔE = -68 ± 1 kcal/mol, barrier 36 ± 2 kcal/mol
→ CN/C(=N/Cl)N1CO1: ΔE = -11 ± 1 kcal/mol, barrier 38 ± 1 kcal/mol


Start: C=C1[C@@H]2O[C@@H]2[C@]1(O)F
→ C=C1C(=O)[C@H]2O[C@@H]12.F: ΔE = 7 ± 1 kcal/mol, barrier 44 ± 1 kcal/mol
→ C=C1CC(=O)C1(O)F: ΔE = -28 ± 1 kcal/mol, barrier 47 ± 2 kcal/mol
→ C=C[C@@H]1O[C@@H]1C(=O)F: ΔE = -29 ± 1 kcal/mol, barrier 67 ± 2 kcal/mol
→ O[C@@]1(F)C2=C[C@@H]1OC2: ΔE = 56 ± 1 kcal/mol, barrier 68 ± 1 kcal/mol


Start: CCO/C(=N/CS)NC
→ CCO/C(NC[S-])=[NH+]/C: ΔE = 19 ± 1 kcal/mol, barrier 30 ± 1 kcal/mol
→ C=N/C(=N\C)OCC.S: ΔE = 20 ± 1 kcal/mol, barrier 53 ± 1 kcal/mol


Start: C=C(C=O)CC(P)NN
→ C[C@@]1(C=O)C[C@H](NN)P1: ΔE = -6 ± 1 kcal/mol, barrier 47 ± 2 kcal/mol
→ C=C(C=O)CC(=N)P.N: ΔE = -14 ± 1 kcal/mol, barrier 61 ± 1 kcal/mol
→ C=C1COPC(NN)C1: ΔE = -16 ± 1 kcal/mol, barrier 63 ± 1 kcal/mol


Start: O=C=C=C1BC1.O=C=NC(F)Br
→ O=C=C=C1CB1O/C=N/C(F)Br: ΔE = -37 ± 1 kcal/mol, barrier 12 ± 1 kcal/mol


Start: CO[C@@](O)(Cl)[C@@H](C)Cl
→ COC(=O)C(C)Cl.Cl: ΔE = -3 ± 1 kcal/mol, barrier 17 ± 1 kcal/mol
→ CO/C(O)=C(\C)Cl.Cl: ΔE = 21 ± 1 kcal/mol, barrier 29 ± 1 kcal/mol
→ CC(Cl)C(=O)Cl.CO: ΔE = 12 ± 1 kcal/mol, barrier 43 ± 1 kcal/mol
→ C=CC(O)(Cl)OC.Cl: ΔE = 22 ± 1 kcal/mol, barrier 55 ± 1 kcal/mol
→ CO/C(Cl)=C(/C)Cl.O: ΔE = 25 ± 1 kcal/mol, barrier 78 ± 1 kcal/mol


Start: C=CC(O)(F)S.C=NC(N)O
→ C[C@@H](C/N=C(/N)O)[C@](O)(F)S: ΔE = -46 ± 1 kcal/mol, barrier 32 ± 1 kcal/mol


Start: C[C@@H]1C[C@](F)(N=N)N1
→ CC1CC(N=N)=N1.F: ΔE = 15 ± 1 kcal/mol, barrier 49 ± 1 kcal/mol
→ C=C(N=N)NC(C)F: ΔE = -8 ± 1 kcal/mol, barrier 57 ± 1 kcal/mol


Start: C#C/C(CN)=N\C(C)=N
→ CC1=NC(CN)=C=CN1: ΔE = -2 ± 1 kcal/mol, barrier 46 ± 1 kcal/mol
→ CC=C=C(CN)N=C=N: ΔE = -1 ± 1 kcal/mol, barrier 80 ± 1 kcal/mol
→ CC(=N)/N=C1\C=CNC1: ΔE = -36 ± 1 kcal/mol, barrier 82 ± 2 kcal/mol


Start: C=CCC(N)=C=CC
→ C/C=C1\C(=N)CC1C: ΔE = -16 ± 1 kcal/mol, barrier 54 ± 1 kcal/mol
→ C=C/[C-]=C(\[NH3+])CC=C: ΔE = 52 ± 1 kcal/mol, barrier 63 ± 1 kcal/mol
→ C/C=C1\CCCC1=N: ΔE = -36 ± 1 kcal/mol, barrier 68 ± 2 kcal/mol
→ C/C=C1\CCC=C1N: ΔE = -36 ± 1 kcal/mol, barrier 68 ± 1 kcal/mol
→ C/C=C1/CC=CC1N: ΔE = -26 ± 1 kcal/mol, barrier 68 ± 1 kcal/mol
→ C=CC=C=C=CC.N: ΔE = 20 ± 1 kcal/mol, barrier 72 ± 1 kcal/mol
→ CC1C=C(N)C=CC1: ΔE = -36 ± 1 kcal/mol, barrier 79 ± 2 kcal/mol


Start: C=CC(OC#N)C(N)=O
→ NC(=O)/C=C/CN=C=O: ΔE = -29 ± 1 kcal/mol, barrier 17 ± 1 kcal/mol
→ C=C=CC(N)=O.N=C=O: ΔE = -2 ± 1 kcal/mol, barrier 44 ± 1 kcal/mol
→ C=CC(OC#N)C(=N)O: ΔE = 13 ± 1 kcal/mol, barrier 51 ± 1 kcal/mol
→ C/C=C/OC#N.N=C=O: ΔE = 13 ± 1 kcal/mol, barrier 60 ± 1 kcal/mol
→ C=CCOC#N.N=C=O: ΔE = 15 ± 1 kcal/mol, barrier 87 ± 1 kcal/mol
→ C#C.N#CO/C=C(/N)O: ΔE = 67 ± 1 kcal/mol, barrier 88 ± 1 kcal/mol


Start: C/N=C/SC(C)C(O)O
→ CN[C@@H]1O[C@@H](O)[C@H](C)S1: ΔE = -3 ± 1 kcal/mol, barrier 41 ± 1 kcal/mol
→ C/N=C/SC(C)C=O.O: ΔE = 14 ± 1 kcal/mol, barrier 42 ± 1 kcal/mol
→ CN[C@@H]1O[C@H](O)[C@H](C)S1: ΔE = -3 ± 1 kcal/mol, barrier 48 ± 1 kcal/mol
→ C=CC(O)O.CNC=S: ΔE = 19 ± 1 kcal/mol, barrier 48 ± 1 kcal/mol
→ CC(C(O)O)N(C)C=S: ΔE = -4 ± 1 kcal/mol, barrier 60 ± 1 kcal/mol
→ C/N=C/S.C=CC(O)O: ΔE = 30 ± 1 kcal/mol, barrier 67 ± 1 kcal/mol
→ C/N=C/S/C(C)=C\O.O: ΔE = 18 ± 1 kcal/mol, barrier 71 ± 1 kcal/mol
→ C/N=C/S[C@@H](O)[C@H](C)O: ΔE = 9 ± 1 kcal/mol, barrier 85 ± 1 kcal/mol
→ CCS/C=N/C.O=CO: ΔE = 7 ± 1 kcal/mol, barrier 85 ± 1 kcal/mol